Calculated start, saddle point and product (electronic energies, gas phase; ±0.5 kcal/mol)

N#C/C(CO)=N\O → N=C=C(CO)N=O ([1,5] hydrogen shift)

Start (Å)
N 0.473 -2.683 -0.394
C 0.244 -1.561 -0.217
C 0.067 -0.145 -0.053
C -1.216 0.390 0.521
O -1.214 1.784 0.625
N 0.978 0.689 -0.398
O 2.140 0.215 -0.924
H -2.040 0.058 -0.119
H -1.366 -0.060 1.506
H -0.381 2.107 0.267
H 2.107 -0.757 -0.961

Saddle point (Å), 42.2 kcal/mol above the start
N 1.211 -2.180 -0.426
C 0.299 -1.462 -0.130
C -0.026 -0.143 0.065
C -1.319 0.516 0.446
O -1.116 1.826 0.917
N 1.025 0.641 -0.321
O 2.113 0.217 -0.690
H -2.006 0.509 -0.405
H -1.783 -0.048 1.252
H -0.445 2.236 0.364
H 1.841 -2.077 -1.221

Product (Å), 32.2 kcal/mol from the start
N 1.177 -2.205 0.246
C 0.624 -1.175 -0.048
C 0.147 0.046 -0.277
C -1.189 0.551 0.173
O -1.124 1.272 1.390
N 0.979 1.002 -0.921
O 2.069 0.619 -1.310
H -1.601 1.172 -0.625
H -1.866 -0.281 0.347
H -0.577 2.046 1.243
H 1.155 -3.013 -0.364

Bond lengths, start to saddle to product (Å; atoms in order): O7–H11 0.97, 2.37, 3.86; N1–H11 2.59, 1.02, 1.01